Isomers by computed energy, eV (electronic energies, gas phase; best shapes found; from a machine-learned potential, ±0.02 eV)

| isomer | energy |
|---|---|
| C[C@]1([C@](C)(F)Cl)ONCP1 | 0.00 |
| C=NO[C@@](C)(P)[C@](C)(F)Cl | 0.51 |
| [CH]NO[C@@](C)(P)[C@](C)(F)Cl | 2.35 |

| isomer | energy |
|---|---|
| CC1(F)COCCO1 | 0.00 |
| C[C@@H]1OC[C@@H](CF)O1 | 0.25 |
| FCCC1OCCO1 | 0.36 |
| FCC1COCCO1 | 0.58 |
| CC(CF)OCC=O | 0.67 |
| C=COC(CO)CF | 0.97 |
| OCCOC/C=C\F | 1.12 |